[1,6] hydrogen shift: 6 computed examples (gas phase, electronic energies; closed-shell steps only)

(reaction energy; kcal/mol)
CB(O)C#CC(=N)CF>>CB([O-])C#CC(=[NH2+])CF  39.3 ± 0.6
C=CSC#CC(=C)N>>C=[C-][S+]=C=C=C(C)N  47.0 ± 0.6
C#C/C(C)=C1/S2=NC12C=S>>C=C=C(C)C1=S2[N-]C12C#[S+]  24.2 ± 0.7
CN(C)CC(C(=O)O)[N+](=O)[O-]>>C=[N+](C)CC(C(=O)O)N([O-])O  58.3 ± 2.1
C=CN=C=C(N)C(C)(C)N>>C/C=N\[C]C(=N)C(C)(C)N  9.1 ± 0.7
C=C1N=C=C(C)C1O>>C=C1[C]N=C(C)C1O  -2.3 ± 2.1